Easiest reactions found, calculated (gas phase, no zero-point energy; relative to separate molecules; ±9 kJ/mol)

C=C1OP1.CO/C=C/N=S

| product | barrier (kJ/mol) | reaction energy (kJ/mol) | kind |
|---|---|---|---|
| CO[C@@H]1C=NSC[C@@]12OP2 | 30 | -243 | [4+2] cycloaddition |
| CO[C@@H]1C=NSC[C@]12OP2 | 35 | -248 | [4+2] cycloaddition |
| CO[C@@H]1C=NS[C@@]2(C1)OP2 | 41 | -241 | [4+2] cycloaddition |
| C=C1OP1S/N=C\COC | 64 | -207 | addition |
| C=C1OP1S/N=C/COC | 144 | -207 | addition |
| COC/C=N/S/C=C1/OP1 | 163 | -124 | addition |